Calculated start, saddle point and product (electronic energies, gas phase; from a machine-learned potential, ±0.7 kcal/mol)

C=CC1CC(=O)C(=S)N1 → C=CC1CC(=O)C(S)=N1 ([1,3] hydrogen shift)

16
reactant, positions in Å
C -1.12 2.11 1.28
C -0.87 1.25 0.29
C 0.07 0.10 0.41
C 1.19 0.08 -0.64
C 1.20 -1.33 -1.21
O 2.02 -1.80 -1.93
C -0.05 -2.04 -0.69
S -0.55 -3.53 -1.11
N -0.62 -1.17 0.16
H -1.80 2.93 1.15
H -0.63 2.00 2.24
H -1.36 1.36 -0.68
H 0.50 0.09 1.42
H 0.97 0.77 -1.46
H 2.16 0.34 -0.24
H -1.46 -1.42 0.65

16
transition state, 41 kcal/mol above the reactant
C -1.12 2.14 1.27
C -0.87 1.27 0.30
C 0.08 0.13 0.43
C 1.22 0.14 -0.62
C 1.24 -1.25 -1.22
O 2.06 -1.72 -1.96
C 0.01 -1.93 -0.68
S -0.81 -3.40 -0.85
N -0.59 -1.16 0.18
H -1.81 2.96 1.14
H -0.63 2.05 2.24
H -1.37 1.37 -0.66
H 0.48 0.12 1.44
H 1.00 0.85 -1.42
H 2.19 0.40 -0.20
H -1.44 -2.23 0.24

16
product, 7 kcal/mol relative to the reactant
C -0.94 2.36 1.21
C -0.79 1.41 0.29
C 0.10 0.22 0.46
C 1.22 0.14 -0.60
C 1.09 -1.27 -1.13
O 1.80 -1.86 -1.91
C -0.15 -1.82 -0.48
S -0.70 -3.41 -0.91
N -0.69 -1.03 0.36
H -1.59 3.21 1.05
H -0.43 2.30 2.16
H -1.32 1.47 -0.65
H 0.52 0.24 1.47
H 1.05 0.83 -1.42
H 2.21 0.31 -0.20
H -1.74 -3.37 -0.08

Bond lengths, start to saddle to product (Å; atoms in order): N9–H16 1.01, 1.36, 2.60; S8–H16 2.90, 1.72, 1.34


CC(C)N(C)C1=NSCO1 → C/N=C1/NSCO1.C=CC (loss of propene)

22
reactant, positions in Å
C -0.53 -0.24 -2.12
C -0.59 0.84 -1.04
C 0.47 1.91 -1.23
N -0.58 0.27 0.32
C -1.89 -0.05 0.86
C 0.51 -0.39 0.76
N 1.60 -0.59 0.10
S 2.79 -1.18 1.17
C 1.51 -1.69 2.34
O 0.43 -0.79 2.07
H -0.70 0.21 -3.10
H -1.28 -1.01 -1.96
H 0.45 -0.71 -2.12
H -1.57 1.32 -1.11
H 0.33 2.38 -2.20
H 1.46 1.48 -1.19
H 0.38 2.67 -0.45
H -2.41 -0.79 0.24
H -1.79 -0.44 1.87
H -2.49 0.85 0.89
H 1.17 -2.71 2.14
H 1.81 -1.56 3.37

22
transition state, 54 kcal/mol above the reactant
C 0.06 -0.46 -1.96
C -0.70 0.56 -1.37
C -0.43 1.99 -1.71
N -0.20 0.71 0.62
C -1.40 0.82 1.43
C 0.64 -0.23 0.93
N 1.65 -0.54 0.12
S 2.50 -1.89 0.74
C 1.13 -2.27 1.87
O 0.43 -1.04 2.02
H 0.73 -0.17 -2.76
H -0.40 -1.44 -2.06
H 1.03 -0.63 -0.99
H -1.70 0.33 -1.03
H -0.87 2.21 -2.69
H 0.64 2.16 -1.78
H -0.85 2.67 -0.98
H -1.96 -0.12 1.49
H -1.16 1.13 2.44
H -2.04 1.58 0.98
H 0.46 -3.02 1.45
H 1.51 -2.58 2.84

22
product, 25 kcal/mol relative to the reactant
C 0.19 -0.89 -2.77
C -0.53 0.13 -2.31
C -0.11 1.56 -2.32
N -0.44 1.05 1.17
C -1.52 1.23 2.12
C 0.32 0.06 1.33
N 1.34 -0.28 0.43
S 2.27 -1.57 1.05
C 0.88 -2.04 2.10
O 0.24 -0.80 2.39
H 1.17 -0.72 -3.21
H -0.17 -1.90 -2.73
H 0.98 -0.44 -0.51
H -1.51 -0.08 -1.88
H -0.81 2.17 -2.90
H 0.88 1.67 -2.76
H -0.09 1.95 -1.30
H -2.03 0.29 2.36
H -1.14 1.65 3.05
H -2.24 1.93 1.71
H 0.18 -2.69 1.57
H 1.22 -2.49 3.02

Changing bonds at start, saddle and product (Å; atoms numbered as listed): C1–H13 1.09, 1.38, 2.44; C2–N4 1.47, 2.06, 3.60; N7–H13 2.50, 1.28, 1.02